Calculated reactions (gas phase, electronic energies; relative to separate molecules; machine-learned potential, ±0.6 kcal/mol)

Cl.O=C(O)CC(F)F

| product | barrier (kcal/mol) | kind |
|---|---|---|
| OC(O)(Cl)CC(F)F | 27.5 | addition |
| F.O=C(O)CC(F)Cl | 53.7 |  |

---

CCC(Cl)C(=C=O)N(C)F

| product | barrier (kcal/mol) | kind |
|---|---|---|
| CCC(Cl)/C(=N/C)C(=O)F | 16.7 | [1,3] shift of a group |
| C=NF.CCC(Cl)C#CO | 68.6 |  |